Calculated barriers (electronic energies, gas phase; relative to separate molecules; ±0.8 kcal/mol)

Reactant: N=C(N)CCS.O/C(Cl)=C(\F)Br
Product: NC(=[NH2+])CCS.[O-]/C(Cl)=C(\F)Br
Barrier: -8.3 kcal/mol